Calculated reactions, lowest barriers found (electronic energies, gas phase; products apart; closed-shell steps only)

Reactions of C=Cc1onc(S)c1C

| product | reaction energy (eV) | barrier (eV) |
|---|---|---|
| C=c1c(S)no/c1=C/C | +0.73 ± 0.03 | 2.04 ± 0.03 |
| C=C[C@]12C[C@H]1C(S)=NO2 | +1.39 ± 0.03 | 3.69 ± 0.09 |
| C=C=C=C(C)/C(S)=N\O | +2.37 ± 0.03 | 4.84 ± 0.03 |

Reactions of C#CC(C)(Br)N=C=O

| product | reaction energy (eV) | barrier (eV) |
|---|---|---|
| Br.C#CC(=C)N=C=O | +0.61 ± 0.02 | 1.83 ± 0.02 |
| CC(Br)=C=COC#N | +1.06 ± 0.02 | 2.04 ± 0.02 |
| CC1=NC(=O)C=C1Br | -1.07 ± 0.02 | 2.07 ± 0.09 |
| C#CC(=C)Br.N#CO | +1.73 ± 0.02 | 2.67 ± 0.03 |
| C#CC(=C)Br.N=C=O | +0.66 ± 0.02 | 3.00 ± 0.02 |
| CC(Br)=C=CN=C=O | -0.18 ± 0.02 | 3.03 ± 0.02 |
| C#C/C(Br)=N\C(C)=O | +0.40 ± 0.02 | 3.92 ± 0.02 |

Reactions of ClCC1NN1

| product | reaction energy (eV) | barrier (eV) |
|---|---|---|
| [NH-]/[NH+]=C/CCl | +0.30 ± 0.02 | 2.03 ± 0.02 |
| ClC1CNN1 | +0.15 ± 0.02 | 2.97 ± 0.02 |
| NN/C=C/Cl | -0.17 ± 0.02 | 3.27 ± 0.02 |
| C=C1NN1.Cl | +1.11 ± 0.02 | 3.39 ± 0.02 |

Reactions of CC/N=N\C(=O)C=C=O

| product | reaction energy (eV) | barrier (eV) |
|---|---|---|
| C/C=N/N=C=O.C=C=O | +0.20 ± 0.03 | 2.24 ± 0.03 |